Computed reactant, transition state and product (gas phase, electronic energies; ±0.5 kcal/mol)

C#CCC.[OH-] → C#C[CH-]C.O (hydrogen transfer between molecules)

Reactant (Å):
C 1.189 0.476 0.702
C 1.976 0.632 1.610
C 0.239 0.263 -0.384
C -0.050 -1.216 -0.632
H 2.649 0.785 2.414
H 0.640 0.721 -1.290
H -0.744 0.742 -0.191
H -0.446 -1.671 0.275
H -0.824 -1.287 -1.392
H 0.842 -1.769 -0.940
O -2.543 0.739 -0.620
H -3.366 1.152 -0.343

Transition state (Å), 3 kcal/mol above it:
C 0.986 0.446 0.607
C 1.636 0.683 1.611
C 0.167 0.159 -0.533
C -0.003 -1.337 -0.783
H 2.160 0.921 2.502
H 0.575 0.659 -1.416
H -1.086 0.652 -0.379
H -0.465 -1.810 0.085
H -0.676 -1.496 -1.628
H 0.935 -1.868 -0.990
O -2.309 1.015 -0.334
H -2.356 1.541 0.469

Product (Å), at -3 kcal/mol:
C 0.973 0.432 0.394
C 1.509 0.777 1.496
C 0.483 -0.005 -0.796
C 0.080 -1.444 -1.006
H 1.021 1.294 2.314
H 0.662 0.595 -1.684
H -1.327 0.829 -0.064
H -0.285 -1.874 -0.071
H -0.726 -1.541 -1.741
H 0.904 -2.085 -1.351
O -2.085 1.184 0.447
H -1.645 1.405 1.271

Bond lengths, start to saddle to product (Å; atoms in order): C3–H7 1.11, 1.36, 2.12; H7–O11 1.85, 1.28, 0.98